Ring closure (ring of 4), calculated (gas phase, no zero-point energy; closed-shell steps only; machine-learned potential)

barrier, reaction energy in kJ/mol
C=CC(=C=O)ONCC → CCNOC1=CCC1=O: 101 ± 3, -39 ± 3
C=C1COCC(=C)C1=C → C=C1COCC2=C1CC2: 177 ± 2, 32 ± 2
C=CC=C=C(CC)OC → CC/C(OC)=C1\C=CC1: 180 ± 2, 3 ± 2
C#CO/C=N\C=C → C#COC1CC=N1: 202 ± 2, 26 ± 2
C=C(C=N)CCO → OCCC1=CNC1: 230 ± 2, 102 ± 2
NC1=CC(=C=O)B(O)CC1 → NC12C=C(B(O)CC1)C2=O: 272 ± 3, 223 ± 3